Calculated relative energies of isomers, kcal/mol (electronic energies, gas phase; best shapes found)

isomer,energy
O=C1C=COCC1P,0.0
O[C@]12C=COC[C@H]1P2,17.9 ± 0.6
C#CC(=O)C(P)CO,34.5 ± 0.6
C#C[C@H](O)[C@H](P)C=O,39.2 ± 0.6
OC1=C=COCC1P,50.6 ± 0.6

---

isomer,energy
CN(N)C1=C(S)CC=C1,0.0
C=C1SC=CC1N(C)N,2.1 ± 0.6
C#CC(C(C)=S)N(C)N,34.7 ± 0.6
C#CC(C(=C)S)N(C)N,35.4 ± 0.6
C=C(S)C1(N(C)N)C=C1,51.5 ± 0.6
C#CC(C(C)=[SH+])N(C)[NH-],71.9 ± 0.6

---

isomer,energy
C[C@H]1C=N[Si@H](C)OC1,0.0
C[C@H]1C=N[Si@@H](C)OC1,0.3 ± 0.6
C=N[SiH](C)O/C=C/C,20.5 ± 0.6
CC1CN=[Si](C)OC1,21.5 ± 0.6

---

isomer,energy
NCC1=CCC(O)C1=O,0.0
C=C/C(CN)=C(/O)C=O,16.4 ± 0.6
NCC1=CCOC=C1O,19.0 ± 0.7
C/C=C(/CN)C(O)=C=O,35.0 ± 0.6

---

isomer,energy
C=CC1=C(C)N=CCC1O,0.0
C=C=C1C(C)=NCCC1O,11.2 ± 0.7
C=C=C1C(=C)NCCC1O,19.7 ± 0.7
CC#C/C(C)=N\CCC=O,22.5 ± 0.7
C=C=C(C=O)/C(C)=N\CC,24.3 ± 0.7
C=C=NCCC(O)C#CC,44.8 ± 0.7

---

isomer,energy
CCCC1CC(SC)=N1,0.0
C=C(/N=C/CCC)SC,1.1 ± 0.6
CS/C(C)=N/[C@H]1C[C@@H]1C,2.2 ± 0.6

---

isomer,energy
C/C(N)=C\C1=C(C=O)[SiH2]C1=S,0.0
C=C(N)/C=C1\C(=S)[SiH2]C1C=O,8.7 ± 0.8
CC(N)C#CC(=S)[SiH2]C=C=O,16.8 ± 0.8
CC(N)=C=C1C(=S)[SiH2]C1C=O,21.0 ± 0.8

---

isomer,energy
C=C(F)N=C=S,0.0
C=C1N=C(F)S1,17.7 ± 0.4
C=C=NC(F)=S,22.8 ± 0.4
C#CNC(F)=S,28.8 ± 0.4

---

isomer,energy
O=C(O)C[S-],0.0
O=C([O-])CS,4.8 ± 0.3
[O-]/C(O)=C\S,27.0 ± 0.3

---

isomer,energy
CCC(C)(C[SiH2]F)C(=N)NC,0.0
C/N=C(\N)CCC(C)C[SiH2]F,0.1 ± 0.8
CCC(C)(C[SiH2]F)/C(N)=N/C,0.7 ± 0.8
CN[C@]1(N)CC[C@@]1(C)C[SiH2]F,16.2 ± 0.8